[1,5] hydrogen shift, calculated (electronic energies, gas phase; closed-shell steps only)

barrier in kJ/mol
- OC\C=C/C=C/C=C/Cl → OCC/C=C/C=C=CCl: 416 ± 3
- C/C=N/C(=N\C)C(C)C → C=N/C(=N\CC)C(C)C: 136 ± 3
- C=C/C(=C\O)C1[BH2-][SH+]1 → C/C=C(\C=O)C1[BH2-][SH+]1: 112 ± 2
- C/C(F)=C(\C)C#CBr → C=C(F)C(C)=C=CBr: 303 ± 2
- S=NC1NCNC2=C1N=NC2 → S=N[C@H]1NCN[C@H]2C=NN=C12: 140 ± 9
- C/C=C(C)\C(CC)=C(/F)Cl → C=C/C(C)=C(/CC)C(F)Cl: 167 ± 3